Computed reactions, easiest found (electronic energies, gas phase; reactants and products apart)

Start: CC(=O)OC=C=O.O
  CC1(O)OCC(=O)O1   barrier 27.7 ± 0.5 kcal/mol; ΔE = -35.5 ± 0.3 kcal/mol
  CC(=O)OC=C(O)O   barrier 34.7 ± 0.3 kcal/mol; ΔE = -19.3 ± 0.3 kcal/mol
  CC(=O)O.O=C=CO   barrier 44.1 ± 0.3 kcal/mol; ΔE = 6.3 ± 0.3 kcal/mol
  CC(=O)OCC(=O)O   barrier 44.2 ± 0.4 kcal/mol; ΔE = -44.7 ± 0.3 kcal/mol
Start: O.O=C=CBr
  OC(O)=CBr   barrier 33.2 ± 0.4 kcal/mol; ΔE = -18.5 ± 0.3 kcal/mol
  O=C(O)CBr   barrier 36.9 ± 0.4 kcal/mol; ΔE = -40.6 ± 0.3 kcal/mol
  O[C]C(O)Br   barrier 59.3 ± 0.4 kcal/mol; ΔE = 30.3 ± 0.3 kcal/mol
Start: O.O=C=CB(O)O
  C=C=O.OB(O)O   barrier 28.8 ± 0.5 kcal/mol; ΔE = -5.0 ± 0.5 kcal/mol
  OB(O)C=C(O)O   barrier 43.9 ± 0.5 kcal/mol; ΔE = -12.3 ± 0.5 kcal/mol
  O=C(O)CB(O)O   barrier 44.9 ± 0.5 kcal/mol; ΔE = -28.1 ± 0.5 kcal/mol
Start: Nc1ccc(C=C=O)cc1.O
  Nc1ccc(CC(=O)O)cc1   barrier 40.5 ± 0.8 kcal/mol; ΔE = -34.5 ± 0.8 kcal/mol
  NC1(O)C=CC(C=C=O)=CC1   barrier 65.9 ± 0.8 kcal/mol; ΔE = 17.7 ± 0.8 kcal/mol
  NC1=CC=C(C=C=O)C(O)C1   barrier 69.2 ± 0.8 kcal/mol; ΔE = 16.5 ± 0.8 kcal/mol
  NC1=C[C@@H](O)[C@H](C=C=O)C=C1   barrier 73.1 ± 0.8 kcal/mol; ΔE = 23.3 ± 0.8 kcal/mol
Start: COC=C=O.O
  COC=C(O)O   barrier 29.0 ± 0.3 kcal/mol; ΔE = -22.0 ± 0.2 kcal/mol
  COCC(=O)O   barrier 33.8 ± 0.2 kcal/mol; ΔE = -46.3 ± 0.2 kcal/mol
Start: O.O=C=CCF
  C=CC(=O)O.F   barrier 20.5 ± 0.5 kcal/mol; ΔE = -25.1 ± 0.4 kcal/mol
  OC(O)=CCF   barrier 33.8 ± 0.5 kcal/mol; ΔE = -13.5 ± 0.4 kcal/mol
  O=C(O)CCF   barrier 40.4 ± 0.4 kcal/mol; ΔE = -37.1 ± 0.4 kcal/mol